Computed reactions, easiest found (gas phase, no zero-point energy; products apart; from a machine-learned potential)

Start: C=NC1(F)C(=C)C=C1C
  C=C=C/C(C)=C(/F)N=C   ΔE 1.7 ± 0.6 kcal/mol   barrier 38.2 ± 0.6 kcal/mol
  C#N.C=C1CC(C)=C1F   ΔE 6.2 ± 0.6 kcal/mol   barrier 53.2 ± 0.6 kcal/mol
  C=C=CC(=C)/C(F)=N/C   ΔE 0.8 ± 0.6 kcal/mol   barrier 55.8 ± 0.6 kcal/mol
  C[C@@]12C=C3CCN1[C@]32F   ΔE 44.6 ± 0.7 kcal/mol   barrier 58.9 ± 0.6 kcal/mol


Start: C=C[C@@H](C)[C@](N)(CC)C(=O)F
  C/C=C(\N)C(=O)F.C/C=C/C   ΔE 14.7 ± 0.8 kcal/mol   barrier 51.3 ± 0.8 kcal/mol
  CC[C@@]1(N)C(C)=CCO[C@@H]1F   ΔE 6.9 ± 0.8 kcal/mol   barrier 91.7 ± 0.8 kcal/mol
  CC[C@@]1(C(=O)F)NCC[C@H]1C   ΔE -12.2 ± 0.8 kcal/mol   barrier 97.5 ± 0.8 kcal/mol
  C[C@@H]1CC[C@H](C)[C@]1(N)C(=O)F   ΔE -17.4 ± 0.8 kcal/mol   barrier 103.7 ± 0.8 kcal/mol


Start: CCOC1=NNOC(C)C=C1
  C\C=C/C=C(\N=[NH+]/[O-])OCC   ΔE 17.1 ± 0.8 kcal/mol   barrier 28.0 ± 0.8 kcal/mol
  CCOC1=C[C@@H]([C@H](C)[O-])[NH+]=N1   ΔE 29.2 ± 0.8 kcal/mol   barrier 38.9 ± 0.8 kcal/mol
  CCO/C(=C/[C@@H]1O[C@H]1C)N=N   ΔE 6.1 ± 0.8 kcal/mol   barrier 42.5 ± 0.9 kcal/mol
  CCO/C(=C/CC(C)=O)N=N   ΔE -18.5 ± 0.8 kcal/mol   barrier 44.6 ± 0.8 kcal/mol
  CCOC(/C=C\C(C)=O)N=N   ΔE -13.0 ± 0.8 kcal/mol   barrier 45.1 ± 0.8 kcal/mol
  C=C.CC1C=CC(=O)NNO1   ΔE 13.4 ± 0.8 kcal/mol   barrier 48.2 ± 0.8 kcal/mol
  CCO/C(=C/C=C(/C)O)N=N   ΔE -11.6 ± 0.8 kcal/mol   barrier 54.0 ± 0.8 kcal/mol
  CCOC1=[NH+][N-]OC(C)C=C1   ΔE 27.1 ± 0.8 kcal/mol   barrier 64.8 ± 0.8 kcal/mol
  CCO/C(=C/C=C\[O-])[N+](C)=N   ΔE 5.6 ± 0.8 kcal/mol   barrier 89.8 ± 0.8 kcal/mol


Start: CN1C=C(N)OCO1
  C/N=C/C(N)=O.C=O   ΔE -36.9 ± 0.6 kcal/mol   barrier 8.7 ± 0.6 kcal/mol


Start: COC(P)OC
  CO.COC=P   ΔE 11.1 ± 0.4 kcal/mol   barrier 53.2 ± 0.4 kcal/mol
  COC.O=CP   ΔE 9.8 ± 0.4 kcal/mol   barrier 73.6 ± 0.4 kcal/mol
  COC(=P)OC.[H][H]   ΔE 21.4 ± 0.4 kcal/mol   barrier 85.2 ± 0.5 kcal/mol


Start: C=NP(C)CO
  C=O.C=[NH+][P-]C   ΔE 37.2 ± 0.4 kcal/mol   barrier 36.7 ± 0.5 kcal/mol
  C/N=P/C.C=O   ΔE 24.6 ± 0.4 kcal/mol   barrier 44.2 ± 0.4 kcal/mol
  C=NPC.C=O   ΔE 24.2 ± 0.4 kcal/mol   barrier 48.9 ± 0.5 kcal/mol
  CP1COCN1   ΔE -13.1 ± 0.4 kcal/mol   barrier 52.8 ± 0.4 kcal/mol
  CP1CN1CO   ΔE 4.8 ± 0.4 kcal/mol   barrier 67.4 ± 0.5 kcal/mol